Computed reactions and barriers (electronic energies, gas phase; products apart; ±0.7 kcal/mol)

reactant: CC(=C(\F)[NH:1]C)/C(N)=[N:2]\O
product: CC(=C(\N)[NH:2]O)/C(F)=[N:1]/C
bonds: broken N1–H3; formed N2–H3
reaction energy: -1.5 kcal/mol
barrier: 28.4 kcal/mol

reactant: CN/[C:1](F)=C(C)\C(N)=N/[OH:2]
product: CN[CH:1](F)/C(C)=C(/N)N=[O:2]
bonds: broken O2–H3; formed C1–H3
reaction energy: 13.5 kcal/mol
barrier: 43.1 kcal/mol

reactant: CC(/C(N)=N\O)=[C:2](/[NH:1]C)[F:3]
product: CC(/C(N)=N\O)=[C:2]=[N:1]C.[FH:3]
bonds: broken N1–H4, C2–F3; formed F3–H4
reaction energy: 19.6 kcal/mol
barrier: 59.5 kcal/mol